Calculated reactions, lowest barriers found (electronic energies, gas phase; products apart)

product, barrier, reaction energy (kJ/mol)

**COC(C)=C=NC(C)C**
C=CC.COC(C)C#N	152 ± 3	-21 ± 3  (loss of propene)
C=O.CC#CNC(C)C	235 ± 3	84 ± 3  (loss of formaldehyde)

**C=C(C)[C@@H](F)O[C@@H](N)CC**
C=C(C)C(O)F.CCC=N	194 ± 3	70 ± 3
CC(C)=CF.CCC(N)=O	221 ± 3	-22 ± 3
C=C(C)C(F)OC=N.CC	450 ± 3	66 ± 3  (loss of ethane)
C[C@H]1C[C@H](C)[C@@H](F)O[C@H]1N	468 ± 3	-78 ± 3

**C=NCC(C)(S)CC**
C=NC.CCC(C)=S	193 ± 2	86 ± 2
C=C(S)CC.C=NC	256 ± 2	106 ± 2
C=NCC(=C)CC.S	275 ± 3	94 ± 2  (loss of hydrogen sulfide)
C=NC/C(C)=C\C.S	291 ± 2	91 ± 2  (loss of hydrogen sulfide)
CCC1(C)CN(C)S1	349 ± 2	53 ± 2
C.C=NCC(=S)CC	371 ± 9	79 ± 2  (loss of methane)
C[C@@H]1CNC[C@@]1(C)S	405 ± 2	-48 ± 2